Lowest calculated barriers found (gas phase, no zero-point energy; reactants and products apart)

reaction, barrier, reaction energy (kcal/mol)
Br.N#Cc1ccc(CN=C=O)cc1>>N=C(Br)c1ccc(CN=C=O)cc1  30.4 ± 0.9  -6.0 ± 0.9
Br.N#Cc1ccc(CN=C=O)cc1>>N#CC1=CCC(Br)(CN=C=O)C=C1  44.2 ± 0.9  11.1 ± 0.9
C=CO.O=C=NCOC(F)(F)F>>O=CC/C(O)=N\COC(F)(F)F  19.7 ± 0.8  -13.6 ± 0.8
C=CO.O=C=NCOC(F)(F)F>>O=CCO/C=N/COC(F)(F)F  69.8 ± 0.8  -0.7 ± 0.8
C=COC.CSCN=C=O>>COC(C)C(=O)/N=C\SC  40.8 ± 0.7  -14.9 ± 0.7
C=COC.CSCN=C=O>>CO/C=C/C(=O)NCSC  52.0 ± 0.7  -19.0 ± 0.7
C=COC.CSCN=C=O>>C=C(OC)/C(O)=N\CSC  74.0 ± 0.7  -5.1 ± 0.7
C=COC.CSCN=C=O>>COC(C)CSCN=C=O  91.0 ± 0.7  -23.3 ± 0.7
C=[N+]=[N-].O=C=NCO>>N#[N+]C/C([O-])=N/CO  14.4 ± 0.6  11.5 ± 0.6
C=[N+]=[N-].O=C=NCO>>O=C1N=NCN1CO  32.5 ± 0.6  -28.9 ± 0.6
C=[N+]=[N-].O=C=NCO>>OC/N=C1\N=NCO1  36.2 ± 0.6  -8.5 ± 0.6
C=[N+]=[N-].O=C=NCO>>[N-]=NC[N+](=C=O)CO  38.8 ± 2.1  24.0 ± 2.1
N#CCCN=C=O.O=CO>>N#CCC/N=C(\O)OC=O  18.8 ± 0.7  3.6 ± 0.7
N#CCCN=C=O.O=CO>>N#CC/C=N\C(=O)OCO  54.0 ± 0.7  11.3 ± 0.7
N#CCCN=C=O.O=CO>>N#CCCNC(=O)C(=O)O  69.0 ± 0.7  -19.8 ± 0.7
CCCO/C(N)=C(\O)CO>>C=C(O)C(=N)OCCC.O  36.4 ± 0.7  -5.8 ± 0.7
CCCO/C(N)=C(\O)CO>>CCCO[C@@]1(N)O[C@@H]1CO  60.5 ± 0.7  8.0 ± 0.7
CCCO/C(N)=C(\O)CO>>CCCO.N=C=C(O)CO  64.7 ± 0.7  32.3 ± 0.7
CCCO/C(N)=C(\O)CO>>C=O.CCCO/C(N)=C\O  108.4 ± 0.7  25.7 ± 0.7
[N-]=[N+]=N/C=C/c1ccc(Cl)cc1>>Clc1ccc(C2C=N2)cc1.N#N  30.1 ± 2.2  -25.4 ± 0.8
[N-]=[N+]=N/C=C/c1ccc(Cl)cc1>>Clc1ccc(C2C=NN=N2)cc1  30.2 ± 0.8  -3.3 ± 0.8
O/C=C1/C=C(F)C1>>C=C(F)C=C=CO  41.8 ± 0.5  3.8 ± 0.5
O/C=C1/C=C(F)C1>>C/C(F)=C\C=C=O  75.8 ± 0.5  -20.7 ± 0.5
O/C=C1/C=C(F)C1>>O[C@@H]1[C@@H]2C=C(F)[C@H]12  76.6 ± 0.5  19.3 ± 0.5
O/C=C1/C=C(F)C1>>OCC1=CC(F)=C1  86.1 ± 0.5  38.4 ± 0.5
N=C(NN)C(F)=C=S>>N=C(N=[NH2+])/C(F)=C/[S-]  39.1 ± 2.1  10.0 ± 2.1
N=C(NN)C(F)=C=S>>FC#CS.N=C=NN  68.2 ± 0.6  54.6 ± 0.6
N=C(NN)C(F)=C=S>>N#CC(F)=C=S.NN  87.6 ± 0.6  23.4 ± 0.6
FC1(Cl)CC=NS1>>Cl.Fc1ccns1  43.6 ± 0.5  0.3 ± 0.5
FC1(Cl)CC=NS1>>Clc1ccns1.F  49.8 ± 0.5  -7.9 ± 0.5
C=C/C=C/N=[N+]=[N-]>>C=CC1C=N1.N#N  30.7 ± 2.1  -23.0 ± 0.5
BO.CN=C=O>>CN1[BH2-][OH+]C1=O  5.7 ± 0.4  0.8 ± 0.4
BO.CN=C=O>>CN(BO)C=O  10.3 ± 0.4  -49.1 ± 0.4
BO.CN=C=O>>C/N=C\OBO  26.3 ± 0.4  -37.6 ± 0.4
BO.CN=C=O>>BOC(=O)NC  35.7 ± 0.4  -17.3 ± 0.4
BO.CN=C=O>>B=O.CN=C=O.[H][H]  53.4 ± 0.4  14.3 ± 0.4